Calculated reaction energies (gas phase, electronic energies; reactants and products apart; ±3 kJ/mol)

# CC1(N)C=C1.FC1=C(S)CO1

| product | reaction energy (kJ/mol) | kind |
|---|---|---|
| C[C@]1(N)C[C@@H]1[C@@]1(F)OCC1=S | -251 | addition |

# CCCC(Cl)(CS)OC

| product | reaction energy (kJ/mol) | kind |
|---|---|---|
| CCC/C(=C\S)OC.Cl | 72 | loss of hydrogen chloride |
| CC/C=C(/CS)OC.Cl | 89 | loss of hydrogen chloride |
| CCC/C(Cl)=C/S.CO | 76 | loss of methanol |
| CCC/C(Cl)=C\S.CO | 88 | loss of methanol |

# C/C=N\C#C/N=C(/Br)SC=O

| product | reaction energy (kJ/mol) | kind |
|---|---|---|
| C/C=N\C(=C=NC(=S)Br)C=O | -46 | [1,5] shift of a group |
| C/C=N\C1=C=N[C@]2(Br)S[C@@H]2O1 | 90 |  |
| C/C=N\C#C/N=C/Br.O=C=S | -48 |  |

# CC1=CC1(O)S.O=c1[nH]cc(O)o1

| product | reaction energy (kJ/mol) | kind |
|---|---|---|
| CC1=CC1=S.O.O=C1CNC(=O)O1 | -81 | loss of water |
| CC1=CC1(O)S.O=C=CNC(=O)O | 31 |  |
| CC1=C[C@]1(O)S[C@]1(O)NC=C(O)O1 | 35 | addition |